Calculated reactions (electronic energies, gas phase; closed-shell steps only; machine-learned potential)

reaction, barrier (kcal/mol)
Cc1ccc(/C=N\N)cc1 -> CC1=CC/C(=C\N=N)C=C1 | 45.4 ± 0.7
Cc1ccc(/C=N\N)cc1 -> CC1=C[C@H]2[C@@H](C=C1)[C@@H]2N=N | 66.2 ± 0.7
Cc1ccc(/C=N\N)cc1 -> Cc1ccc([C]NN)cc1 | 79.1 ± 0.7
C/C=N\N -> C/C=[NH+]\[NH-] | 66.8 ± 0.3
C/C=N\N -> C=CN=N.[H][H] | 69.1 ± 0.3
C/C=N\N -> CCN=N | 75.7 ± 0.3
C/C=N\N -> C[C]NN | 79.7 ± 0.3
C/C=N\N -> C.C#[N+][NH-] | 85.7 ± 0.3
CS(=O)/C=N\N -> C[S+](O)/C=N\[NH-] | 28.4 ± 0.4
CS(=O)/C=N\N -> [CH2-][S+](O)/C=N\N | 51.8 ± 0.4
CS(=O)/C=N\N -> C.N=NC=S=O | 54.5 ± 0.4
CS(=O)/C=N\N -> CN/N=C\SO | 57.8 ± 0.5